Calculated relative energies of isomers, kcal/mol (gas phase, electronic energies; best shapes found; from a machine-learned potential, ±0.6 kcal/mol)

isomer,energy
C=CC(C)(Cl)C(=O)O,0.0
CC(=O)C(C)(Cl)C=O,6.9
CC(Cl)C(=O)CC=O,7.5
C/C(Cl)=C(/O)CC=O,15.1
C[C@@]1(Cl)C(=O)C[C@@H]1O,17.1
C=C(O)C(C)(Cl)C=O,17.6

---

isomer,energy
CC1(F)CNC=CC1=N,0.0
CC(F)CNC=C=C=N,41.0
CC1(F)CNC=C=C1N,41.5
CC1(F)CN2CC2=C1N,55.8